Computed reactions, easiest found (gas phase, electronic energies; reactants and products apart; closed-shell steps only; machine-learned potential)

Start: CC1CCC(=S)OC1

| product | barrier (kcal/mol) | reaction energy (kcal/mol) |
|---|---|---|
| CC1CC=C(S)OC1 | 55.1 ± 0.6 | 6.7 ± 0.6 |
| C=C(C)CCC(=O)S | 58.3 ± 0.6 | 1.5 ± 0.6 |
| CC(C=O)CCC=S | 71.1 ± 0.6 | 12.9 ± 0.6 |
| CC(CO)CC=C=S | 77.6 ± 0.6 | 24.3 ± 0.6 |
| S[C@]12CC[C@H](CO1)C2 | 82.5 ± 2.1 | 2.0 ± 0.6 |

Start: CN/C(P)=C(/C)N(N)C#N

| product | barrier (kcal/mol) | reaction energy (kcal/mol) |
|---|---|---|
| C/N=C(P)/C(C)=N/N.[C-]#[NH+] | 37.8 ± 0.7 | 12.6 ± 0.7 |

Start: C#C[C@H](NC)NO[C@H](C)S

| product | barrier (kcal/mol) | reaction energy (kcal/mol) |
|---|---|---|
| C#CC(NC)NO.CC=S | 45.0 ± 0.7 | 18.6 ± 0.7 |
| C=C=CNOC(C)S.C=N | 49.5 ± 0.7 | 17.7 ± 0.7 |
| C#C/C=N/OC(C)S.CN | 53.5 ± 0.7 | 8.0 ± 0.7 |
| C#CC(=N)NC.CC(O)S | 60.5 ± 0.7 | -34.2 ± 0.7 |

Start: CCCC#CCCS

| product | barrier (kcal/mol) | reaction energy (kcal/mol) |
|---|---|---|
| C=C=CCCC.C=S | 45.8 ± 0.6 | 30.4 ± 0.6 |
| C=C.C=C=CCCS | 62.6 ± 0.6 | 29.7 ± 0.6 |
| C=CC#CCCC.S | 73.4 ± 0.6 | 19.6 ± 0.6 |

Start: C=C/C(C)=C\C(Cl)=C=O

| product | barrier (kcal/mol) | reaction energy (kcal/mol) |
|---|---|---|
| CC1=CCC(=O)C(Cl)=C1 | 10.6 ± 0.6 | -34.2 ± 0.6 |
| C[C@]12C=C(Cl)C(=O)[C@H]1C2 | 27.2 ± 2.1 | -21.5 ± 0.6 |
| C=CC1(C)C=C(Cl)C1=O | 28.8 ± 0.6 | -2.2 ± 0.7 |
| CC1=CCC1C(Cl)=C=O | 48.1 ± 0.6 | 9.2 ± 0.6 |

Start: CPOC(F)CN

| product | barrier (kcal/mol) | reaction energy (kcal/mol) |
|---|---|---|
| CPO/C=C/N.F | 57.9 ± 0.5 | 20.8 ± 0.5 |
| CPO/C=C\N.F | 59.4 ± 0.5 | 16.7 ± 0.5 |
| C=P.NCC(O)F | 65.8 ± 0.5 | 32.0 ± 0.5 |
| CPO.N/C=C/F | 76.4 ± 0.5 | 23.9 ± 0.5 |
| CPO.N/C=C\F | 76.5 ± 0.5 | 20.4 ± 0.5 |
| CPOCC(N)F | 76.7 ± 0.5 | 0.4 ± 0.5 |
| CPOC(N)CF | 90.5 ± 0.5 | 3.0 ± 0.5 |

Start: CC1(C)C(N)=NCON1C#N

| product | barrier (kcal/mol) | reaction energy (kcal/mol) |
|---|---|---|
| CC(C)(N=C=N)/C(N)=N\C=O | 39.7 ± 0.8 | -38.5 ± 0.8 |
| CC1(C)C(=N)NCON1C#N | 48.4 ± 0.8 | 5.9 ± 0.8 |
| CC(C)(NC#N)/C(N)=N\C=O | 50.5 ± 2.2 | -43.3 ± 0.8 |
| C=C(C)/C(N)=N\CON=C=N | 64.9 ± 0.8 | 28.3 ± 0.8 |
| CC1(C)C(N)=NC[O+]1N=C=[N-] | 68.7 ± 2.1 | 38.2 ± 0.8 |
| CC(C)N(C#N)OCN=C=N | 102.6 ± 0.8 | 19.2 ± 0.8 |

Start: C=NC1C=C1.CC(C)=C(N)S

| product | barrier (kcal/mol) | reaction energy (kcal/mol) |
|---|---|---|
| C=N[C@H]1C[C@@H]1C(C)(C)C(N)=S | 12.1 ± 0.8 | -64.0 ± 0.8 |
| CC(C)(CNC1C=C1)C(=N)S | 19.9 ± 0.8 | -22.8 ± 0.8 |
| C=N[C@H]1C[C@@H]1C(C)(C)C(=N)S | 21.2 ± 0.8 | -53.6 ± 0.8 |
| CC(C)(CN=C1C=C1)C(N)S | 38.9 ± 0.8 | -22.0 ± 0.8 |

Start: C=CN(C)CC(=C)O

| product | barrier (kcal/mol) | reaction energy (kcal/mol) |
|---|---|---|
| C=C1CN(C)C(C)O1 | 32.2 ± 0.6 | -8.9 ± 0.6 |
| C=C(O)CC/C=N/C | 41.5 ± 0.6 | -6.5 ± 0.6 |
| C=C(O)CC/C=N\C | 49.9 ± 0.7 | -2.8 ± 0.6 |
| C=C(O)[CH-]/[N+](C)=C\C | 51.0 ± 0.6 | 24.8 ± 0.6 |
| C=CN(C)CC(C)=O | 63.4 ± 0.6 | -8.7 ± 0.6 |
| CN1C=CC(C)(O)C1 | 91.3 ± 0.6 | -14.9 ± 0.6 |
| C=C=O.C=CN(C)C | 98.7 ± 0.6 | 19.1 ± 0.6 |

Start: FC1=C(Br)CO1

| product | barrier (kcal/mol) | reaction energy (kcal/mol) |
|---|---|---|
| C=C(Br)C(=O)F | 23.0 ± 0.5 | -41.6 ± 0.4 |
| FC1=[O+][CH-]C1Br | 69.9 ± 0.4 | 42.6 ± 2.0 |
| C=O.FC#CBr | 91.3 ± 0.4 | 44.2 ± 0.4 |
| F/C(Br)=C1/CO1 | 93.5 ± 0.5 | 14.1 ± 0.4 |

Start: ON1[C@H]2CO[C@]1(F)C2

| product | barrier (kcal/mol) | reaction energy (kcal/mol) |
|---|---|---|
| O[C@]1(F)OC[C@H]2CN21 | 54.5 ± 0.6 | -45.5 ± 0.6 |

Start: CC(N)(F)SCO

| product | barrier (kcal/mol) | reaction energy (kcal/mol) |
|---|---|---|
| CC(=N)SCO.F | 42.6 ± 0.5 | 7.5 ± 0.5 |
| CC(=N)F.OCS | 53.1 ± 0.5 | 15.4 ± 0.5 |
| C=O.CC(N)(F)S | 57.1 ± 0.5 | 22.3 ± 0.5 |